Calculated relative energies of isomers, eV (gas phase, electronic energies; best shapes found; machine-learned potential, ±0.03 eV)

Cc1conc1NC#N  0.00
Cc1co[nH]/c1=N/C#N  0.41
Cc1conc1C1=NN1  2.27
Cc1conc1N1C=N1  2.56

---

N=Cc1cnpo1  0.00
O=C1[C@@H]2N=PN[C@H]12  1.91
C1=NP2NC=C1O2  2.28

---

C[B-]1=CCC(=O)C(N)=[NH+]1  0.00
CB1N2CCC(=O)C12N  0.55
C[B-]12C3CC(=O)C1(N)[NH+]32  0.82
CBC1(N)N=CCC1=O  0.99

---

CCC(=N)CC/C=C\Cl  0.00
C=CC(Cl)CC(=N)CC  0.04
C=C(CC)N/C(C)=C\Cl  0.23
CC/C(C)=N\[C@H]1C[C@H]1Cl  0.62
C=C(CC)N[C@H]1C[C@H]1Cl  0.72

---

O=C(S)CC(=O)S  0.00
OC(=S)/C=C(\O)S  0.13
O=C(S)/C=C(/O)S  0.37
OC(=S)/C=C(/O)S  0.41

---

C=N/C(C#N)=C/C(C)C  0.00
C=NC1=CC(C)/C1=N/C  1.34
C=NC(=C=NC)/C=C/C  1.49
C=N/C(=C/CC)C1=NC1  1.75
C=N[C]C(/C=C/C)=N\C  2.09

---

CC(C)(Cl)OBCN(O)[SiH3]  0.00
CC(C)(Cl)[OH+][BH2-]/C=N\O[SiH3]  0.58
CC(C)(Cl)O[BH2-]/C=[N+](\O)[SiH3]  0.66
CC(C)(Cl)[OH+][BH2-]/C=[N+](\O)[SiH2-]  2.45

---

CB/C=C(\S)CC  0.00
CBCC(=S)CC  0.06
CBC/C(S)=C\C  0.28
CBCC1(S)CC1  0.63

---

CC1(F)COC(N)=C(O)C1=O  0.00
CC(F)(C=O)C(=O)/C(O)=C/N  0.46
C[C@]1(F)CO[C@@H](N)C(=O)C1=O  0.74
CC(F)(CO)C(=O)C(=O)C=N  1.04
C[C@]1(F)CO[C@H]2N[C@@]2(O)C1=O  1.30
C=C(F)COC(N)C(O)=C=O  2.29

---

C/C=C(\C)CC(C)=C=S  0.00
C/C=C(/C)CC(C)=C=S  0.01
C=C(C)C(C)SC#CC  0.54